Calculated reactions (electronic energies, gas phase; relative to separate molecules; ±0.8 kcal/mol)

From CB(C)CCS.O=CCC[SiH3]

| product | barrier (kcal/mol) |
|---|---|
| C.CB(CCS)[SiH2]CCC=O | 29.2 |
| CB(C)CCSC=O.CC[SiH3] | 64.3 |
| CCB(C)C.O=CCC[SiH2]S | 75.4 |
| CB(C)C[C@@H](S)[C@@H](O)CC[SiH3] | 76.3 |